Reactions found by calculation (gas phase, electronic energies; products apart; closed-shell steps only; machine-learned potential, ±0.6 kcal/mol)

CCO/C(=C/[CH3:2])C(Cl)=[CH2:1] → CCO/C(C=[CH2:2])=C(\Cl)[CH3:1] ([1,5] hydrogen shift): broken C2–H3; formed C1–H3; activation energy 39.3 kcal/mol, ΔE = -1.6 kcal/mol

C=C(Cl)/C(=[CH:1]\C)[O:2][CH2:3][CH3:4] → C=C(Cl)C([CH2:1]C)=[O:2].[CH2:3]=[CH2:4] (loss of ethylene): broken O2–C3, C4–H5; formed C1–H5; activation energy 49.7 kcal/mol, ΔE = 6.0 kcal/mol

C/C=[C:2](\C(Cl)=[CH2:1])[O:3][CH2:4]C → CC=[C:2]=C(Cl)[CH3:1].C[CH:4]=[O:3] (loss of acetaldehyde): broken C2–O3, C4–H5; formed C1–H5; activation energy 58.9 kcal/mol, ΔE = 17.8 kcal/mol

C=[C:1](/C(=C\[CH3:3])OCC)[Cl:2] → C=[C:1]=C(C=[CH2:3])OCC.[ClH:2] (loss of hydrogen chloride): broken C1–Cl2, C3–H4; formed Cl2–H4; activation energy 60.8 kcal/mol, ΔE = 29.0 kcal/mol

C/C=C(/OCC)[C:2](=[CH2:1])[Cl:3] → C/C=C(/OCC)[C:2]#[CH:1].[ClH:3] (loss of hydrogen chloride): broken C1–H4, C2–Cl3; formed Cl3–H4; activation energy 63.7 kcal/mol, ΔE = 29.1 kcal/mol

CCO/C(C(Cl)=[CH2:1])=[CH:2]/[CH3:3] → CCOC1=C(Cl)[CH2:1][CH2:3][CH2:2]1 (rearrangement): broken C3–H4; formed C1–C3, C2–H4; activation energy 75.1 kcal/mol, ΔE = -15.2 kcal/mol

---

C[C@H]1CC[CH2:4][C@:3](C)([O:2]N=[CH2:1])O1 → CC1CC[CH:4]=[C:3](C)O1.N([CH3:1])=[O:2] (fragmentation): broken O2–C3, C4–H5; formed C1–H5; activation energy 59.9 kcal/mol, ΔE = 32.4 kcal/mol